Loss of acetaldehyde, calculated (gas phase, electronic energies; products apart; closed-shell steps only)

(barrier, reaction energy; kJ/mol)
- CC(Cl)OC(=O)CO → CC=O.O=C(Cl)CO: 166 ± 2, +87 ± 2
- C#CCC(C)OC=C → C#CCC=C.CC=O: 207 ± 1, +42 ± 1
- CCN1OCCC1C → C/C=N/CC.CC=O: 286 ± 2, -58 ± 2
- C=CON(CCC)NCl → CC=O.CCC/N=N/Cl: 72 ± 3, -137 ± 3
- C#CCC(C)OC=C → C#C/C=C\C.CC=O: 201 ± 1, +21 ± 1
- CCOC(Cl)=C=C=N → CC=O.N=CC#CCl: 236 ± 2, +63 ± 2
- C#CCC(C)OC=C → C#C/C=C/C.CC=O: 197 ± 1, +23 ± 1
- C=CON(CCC)NCl → CC=O.CCC/N=N\Cl: 47 ± 3, -162 ± 3
- C[C@H](O)N1C/C(=C\Cl)[C@H]1C → CC1NC/C1=C\Cl.CC=O: 175 ± 3, +75 ± 3
- C/C=C/C(CC)OCC → CC/C=C/CC.CC=O: 197 ± 2, +28 ± 2